Calculated reaction energies (gas phase, no zero-point energy; reactants and products apart; closed-shell steps only; ±2 kJ/mol)

reaction, reaction energy (kJ/mol)
CNOC(O)=S.OC1CBCO1 -> CNOC(=O)S.O=CCBCO | +11
CNOC(O)=S.OC1CBCO1 -> CNO[C@@H](O)SB1CO[C@@H](O)C1 | -137
CNOC(O)=S.OC1CBCO1 -> CNOB1COC(O)C1.OC=S | -142
ClCC1=CCC[SiH2]O1 -> C=C1C=CC[SiH2]O1.Cl | +56
ClCC1=CCC[SiH2]O1 -> O=C(/C=C\C[SiH3])CCl | +157
ClCC1=CCC[SiH2]O1 -> O=[SiH]CC/C=C/CCl | +95
ClCC1=CCC[SiH2]O1 -> O/C(=C\CC=[SiH2])CCl | +282
ClCC1=CCC[SiH2]O1 -> O[SiH2]CCC=C=CCl | +114
ClCC1=CCC[SiH2]O1 -> C=CC(CCl)O[SiH]=C | +186